Easiest computed reactions found for C=C(C)C(=C)C, by partner (gas phase, no zero-point energy; reactants and products apart; closed-shell steps only; from a machine-learned potential, ±0.5 kcal/mol)

phosphaethene: C=C(C)C(=C)CPC, barrier 15.3 kcal/mol, ΔE -28.2 kcal/mol
isoprene: C=C(C)C1CCC(C)=C(C)C1, barrier 23.9 kcal/mol, ΔE -38.9 kcal/mol
methyl vinyl ether: COC1CCC(C)=C(C)C1, barrier 26.7 kcal/mol, ΔE -40.1 kcal/mol
furan: CC1=C(C)C[C@H]2OC=C[C@H]2C1, barrier 30.2 kcal/mol, ΔE -25.8 kcal/mol
silane: CC(C)=C(C)C[SiH3], barrier 33.6 kcal/mol, ΔE -27.4 kcal/mol
hydroxylamine: C=C(C)C(C)(C)ON, barrier 44.5 kcal/mol, ΔE -14.8 kcal/mol
trimethylamine: C=C(C)C(C)(C)CN(C)C, barrier 70.5 kcal/mol, ΔE -17.1 kcal/mol
trimethylphosphine: C.C=C(C)/C(C)=C/P(C)C, barrier 110.7 kcal/mol, ΔE -2.9 kcal/mol